Calculated reaction path (gas phase, no zero-point energy; ±1.5 kJ/mol)

B[C@H]1C[C@@H]1N → [NH2+]=CC1[BH2-]C1 ([1,3] shift of a group)

Reactant (Å):
B -1.0 1.6 0.9
C -0.1 0.3 0.8
C -0.8 -0.9 0.1
C 0.3 -0.2 -0.6
N 1.6 -0.8 -0.7
H -1.0 2.2 1.9
H -1.7 1.9 0.0
H 0.6 0.0 1.5
H -0.5 -1.8 0.5
H -1.8 -0.7 -0.2
H -0.0 0.5 -1.4
H 2.3 -0.2 -0.9
H 1.6 -1.5 -1.5

Transition state (Å), 75 kJ/mol above it:
B -1.1 1.2 0.9
C 0.3 0.7 0.5
C -0.9 -0.4 0.4
C 0.5 -0.0 -0.7
N 1.5 -0.9 -0.9
H -1.2 1.4 2.1
H -1.8 1.8 0.1
H 1.0 0.4 1.2
H -0.7 -1.3 1.0
H -1.6 -0.5 -0.4
H -0.1 0.3 -1.6
H 2.3 -0.9 -0.3
H 1.7 -1.2 -1.9

Product (Å), at -38 kJ/mol:
B -1.2 0.9 0.8
C 0.1 -0.5 0.4
C -1.3 -0.7 0.8
C 0.5 -0.1 -0.8
N 1.8 0.3 -1.1
H -0.8 1.5 1.7
H -1.5 1.5 -0.2
H 0.9 -0.6 1.2
H -1.4 -1.2 1.7
H -1.9 -1.1 -0.0
H -0.2 0.0 -1.6
H 2.5 0.0 -0.5
H 2.0 0.3 -2.1

Changing bonds at start, saddle and product (Å; atoms numbered as listed): C3–C4 1.47, 1.87, 2.51; B1–C3 2.58, 1.69, 1.56